Calculated relative energies of isomers, kJ/mol (gas phase, no zero-point energy; best shapes found)

C=NCOC(=N)F < CN1COC(F)=N1 < C[N+]1=COC(F)[N-]1 < C=[N+]1COC(F)[N-]1
0, 69 ± 2, 99 ± 2, 120 ± 2

---

C#CSC(=N)/C=C(/C)O[SiH3] < C#CSC1=CC(C)([SiH3])ON1 < C=C=[S+]C1=CC(C)([SiH3])O[N-]1
0, 283 ± 3, 387 ± 9

---

C=C=C1C=C(C=C)CC1 < C#CC(C=C)C(=C)C=C < C=CC(=C)C1C(=C)C1=C ≈ C=C1CC2=C(C)C2C1=C
0, 119 ± 2, 154 ± 2, 154 ± 2

---

COC/[NH+]=C\C[Si](C)(C)C < C[NH+](C=O)CC[Si](C)(C)C < COC[NH+]1CC1[Si](C)(C)C
0, 12 ± 3, 87 ± 3